[1,3] hydrogen shift, calculated (gas phase, no zero-point energy; closed-shell steps only)

barrier, reaction energy in kcal/mol
- C=C=C1CCC(C(=O)O)C1 → C=C=C1CCC(=C(O)O)C1: 78.9 ± 0.4, 26.0 ± 0.4
- CCC(=O)CSC → CC/C(O)=C\SC: 65.6 ± 0.5, 10.8 ± 0.5
- C=CC(=S)NN → C=C/C(S)=N\N: 39.6 ± 0.5, 9.1 ± 0.4
- C/N=C(\CCl)CBr → CN/C(=C/Br)CCl: 61.0 ± 0.5, 1.7 ± 0.5
- [BH3-]N(C)C#[NH+] → BN(C)C=N: 16.0 ± 0.4, -41.6 ± 0.4
- C[C@@]1(N)C(=O)P[C@H]1O → C[C@@]1(N)C(O)=P[C@H]1O: 62.0 ± 0.6, 3.9 ± 0.6
- S=C1CCNC(=S)O1 → S=C1NCC=C(S)O1: 59.2 ± 0.6, 7.9 ± 0.6
- N/N=C1/[NH2+][BH2-]/C(=C/P)C1(O)Br → N/[NH+]=C1/N[BH2-]/C(=C/P)C1(O)Br: 57.6 ± 0.8, -5.1 ± 0.8
- C=C(O)C(=[SH+])O[BH2-]C1=NC1C → CC(=O)C(=[SH+])O[BH2-]C1=NC1C: 66.1 ± 0.8, -7.8 ± 0.8
- CCCC(=S)C(C)C → CC/C=C(\S)C(C)C: 61.0 ± 0.6, 2.7 ± 0.6
- O=CNC1=CCOC=N1 → [O-]/C=N\C1=CCOC=[NH+]1: 49.2 ± 0.6, 30.8 ± 0.6
- CCCC(=S)C1=CCO1 → CC/C=C(\S)C1=CCO1: 65.0 ± 0.6, 2.6 ± 0.6
- O=C(Br)[C@@H]1O[C@@H]2ON2C1=S → O=C(Br)C1=C(S)N2OC2O1: 59.7 ± 0.7, -1.9 ± 0.7
- NC1=CNS1 → N=C1CNS1: 76.4 ± 0.4, -7.1 ± 0.4
- O=CNC1=CCOC=N1 → O=C/N=C1/CCOC=N1: 71.4 ± 0.6, 4.4 ± 0.6